Calculated relative energies of isomers, kJ/mol (gas phase, electronic energies; best shapes found; from a machine-learned potential)

isomer,energy
C[C@H]1CC(=O)O[C@@H](C)N1C,0
CC(=O)N(C)C(C)CC=O,12 ± 3
C=CN(C)C(C)CC(=O)O,33 ± 3
C[C@H]1C[C@@]2(O)CN1[C@H](C)O2,50 ± 3
C[C@@H](C=C=O)N(C)[C@H](C)O,137 ± 3

---

isomer,energy
C=C(C)C(=C)/N=C/C,0
C/C=N/C1=C(C)CC1,22 ± 2
C=C(C)/C(C)=N\[C]C,113 ± 2

---

isomer,energy
NCC#CC[C@H]1BO[C@@H]1Br,0
NCC#CC[C@H]1BO[C@H]1Br,5 ± 3
BC1(C(=O)Br)C/C1=C\CN,81 ± 3
BC(CC#CCN)C(=O)Br,95 ± 3

---

isomer,energy
CC#C/C(CP)=N/PC,0
CC#CC1(NPC)CP1,16 ± 3
C=C=C=C(CP)NPC,42 ± 3

---

isomer,energy
CC1CSP(C)O1,0
CPSCC(C)=O,75 ± 2
CPS/C=C(\C)O,112 ± 2
C=C(O)CSPC,128 ± 2

---

isomer,energy
C=C(C)/C(Br)=C(\C)N=C(C)C,0
C=C(C)/N=C(\C)C(Br)C(=C)C,14 ± 3
C=C(C)[C@H](Br)[C@@]1(C)CC(C)=N1,21 ± 3

---

isomer,energy
CC(=O)C(C)N(C)C,0
CCN(C)CC(C)=O,0
C=CC(C)(O)CNC,30 ± 2
C[C@H]1N(C)C[C@]1(C)O,40 ± 2
CC1[NH+](C)CC1(C)[O-],182 ± 2

---

isomer,energy
C/C=C(\C[C@@H](C)C=O)[C@@H](C)O,0
C/C=C(\C[C@]1(C)CO1)[C@@H](C)O,66 ± 2
CC[C@]1(C[C@]2(C)CO2)O[C@@H]1C,102 ± 2
[CH2-]/[O+]=C(/C)C/C(=C\C)C(C)O,266 ± 2

---

isomer,energy
CC1=C(C=N)OCOC1C,0
C=C1/C(=C\N)OCOC1C,37 ± 3
C[C@H]1OCO[C@@]23C[C@@]12[C@@H]3N,174 ± 3
C=C1/C(=[C-]\N)[OH+]COC1C,354 ± 3

---

isomer,energy
C=CC(=C)C(=S)C=O,0
O=CC(=S)C1=CCC1,12 ± 2
C=CC1=C([S-])C=[O+]C1,42 ± 9
C=C1[C-]2C3OC1C[S+]23,141 ± 3